Calculated reaction path (gas phase, no zero-point energy; ±3 kJ/mol)

N=C(Cl)/C=C(/S)SSN → Cl.N#C/C=C(/S)SSN (loss of hydrogen chloride)

14
reactant, positions in Å
N -2.2 0.0 2.8
C -1.9 -0.2 1.6
Cl -2.5 -1.6 0.7
C -1.1 0.8 0.9
C -0.4 0.7 -0.3
S 0.4 2.2 -0.8
S -0.3 -0.8 -1.3
S 1.4 -0.6 -2.4
N 2.6 -1.1 -1.3
H -2.8 -0.7 3.1
H -1.0 1.7 1.4
H 1.1 1.7 -1.8
H 3.0 -2.0 -1.6
H 3.3 -0.4 -1.1

14
transition state, 131 kJ/mol above the reactant
N -1.9 -0.9 2.5
C -1.6 -0.1 1.7
Cl -3.2 -1.3 0.0
C -1.1 1.0 1.0
C -0.3 0.8 -0.1
S 0.4 2.2 -0.8
S -0.2 -0.8 -0.8
S 1.4 -0.7 -2.0
N 2.7 -0.9 -1.0
H -2.7 -1.5 2.1
H -1.3 2.0 1.4
H 0.9 1.6 -1.9
H 3.2 -1.8 -1.2
H 3.3 -0.1 -1.0

14
product, -23 kJ/mol relative to the reactant
N -2.5 -0.5 1.7
C -1.8 0.3 1.4
Cl -3.5 -3.7 1.6
C -0.9 1.4 1.0
C -0.1 1.3 -0.1
S 1.0 2.6 -0.4
S -0.3 -0.2 -1.1
S 1.4 -0.3 -2.2
N 2.6 -0.9 -1.2
H -3.2 -2.4 1.7
H -0.9 2.3 1.6
H 1.5 2.0 -1.5
H 2.9 -1.9 -1.5
H 3.3 -0.3 -1.0

Bond lengths, start to saddle to product (Å; atoms in order): N1–H10 1.02, 1.05, 2.00; C2–Cl3 1.76, 2.69, 4.33; Cl3–H10 2.63, 2.19, 1.29